Lowest calculated barriers found (gas phase, electronic energies; reactants and products apart; closed-shell steps only; from a machine-learned potential)

Start: COC(C)C=O.NCC(=O)CF
1. CO[C@H](C)[C@@H](O)O/C(=C\N)CF; energy change -7.5 ± 0.8 kcal/mol   activation energy 35.7 ± 0.8 kcal/mol  (addition)
2. CO[C@H](C)[C@@H](O)O/C(=C/F)CN; energy change 2.1 ± 0.8 kcal/mol   activation energy 36.5 ± 0.8 kcal/mol  (addition)


Start: C=Cc1ccc(OC(C)=O)cc1
1. CC(=O)OC1=CC2CC=C2C=C1; energy change 44.5 ± 0.5 kcal/mol   activation energy 60.9 ± 0.5 kcal/mol  (ring closure (ring of 4))
2. C=C=O.C=CC1=CCC(=O)C=C1; energy change 51.9 ± 0.5 kcal/mol   activation energy 74.5 ± 0.5 kcal/mol  (loss of ketene)


Start: C=C/C(C)=C(\C)C(S)Cl
1. C=C/C(C)=C(\C)C=S.Cl; energy change 9.5 ± 0.6 kcal/mol   activation energy 28.0 ± 0.7 kcal/mol  (loss of hydrogen chloride)
2. C=CC(=C)/C(C)=C\S.Cl; energy change 13.6 ± 0.6 kcal/mol   activation energy 45.5 ± 0.7 kcal/mol  (loss of hydrogen chloride)
3. CC1=CC[C@]1(C)[C@@H](S)Cl; energy change 4.3 ± 0.7 kcal/mol   activation energy 46.3 ± 0.6 kcal/mol  (ring closure (ring of 4))
4. C/C=C(\C)[C@]1(C)S[C@@H]1Cl; energy change -3.2 ± 0.6 kcal/mol   activation energy 56.6 ± 0.7 kcal/mol
5. C=CC(=C)/C(C)=C\Cl.S; energy change 18.6 ± 0.6 kcal/mol   activation energy 59.8 ± 2.1 kcal/mol  (loss of hydrogen sulfide)


Start: C=CCc1ccc(C=O)cc1
1. O=Cc1ccc(C2CC2)cc1; energy change 4.4 ± 0.4 kcal/mol   activation energy 67.7 ± 0.5 kcal/mol
2. C=C/C=C1/C=CC(C=O)=CC1; energy change 23.5 ± 0.5 kcal/mol   activation energy 94.8 ± 0.5 kcal/mol  (hydrogen shift)


Start: COCC(=O)O.S=C(Cl)N1CS1
1. COCC(=O)OC(S)(Cl)N1CS1; energy change -1.6 ± 0.9 kcal/mol   activation energy 19.1 ± 0.9 kcal/mol  (addition)


Start: C=C(C)CN=O.CC1(F)NN1
1. CC(C)(CN=O)N1NC1(C)F; energy change -19.3 ± 0.8 kcal/mol   activation energy 54.1 ± 0.8 kcal/mol  (addition)


Start: C#Cc1ccc(C2CO2)cc1
1. C#Cc1ccc(CC=O)cc1; energy change -21.0 ± 0.4 kcal/mol   activation energy 52.5 ± 2.0 kcal/mol
2. C#Cc1ccc(C(C)=O)cc1; energy change -29.6 ± 0.4 kcal/mol   activation energy 64.6 ± 2.1 kcal/mol


Start: C=C(C)NOC#CCC
1. CCC(=C=O)CC(C)=N; energy change -78.4 ± 0.6 kcal/mol   activation energy 5.5 ± 0.6 kcal/mol  ([3,3] sigmatropic shift)


Start: OCc1ccc([SiH3])cc1
1. C=O.[SiH3]c1ccccc1; energy change 19.4 ± 0.6 kcal/mol   activation energy 91.2 ± 0.7 kcal/mol  (loss of formaldehyde)
2. OC=C1C=CC([SiH3])C=C1; energy change 22.4 ± 0.6 kcal/mol   activation energy 93.5 ± 0.6 kcal/mol  ([1,5] hydrogen shift)
3. OCC1=C[C@H]2[SiH2][C@H]2C=C1; energy change 38.4 ± 0.7 kcal/mol   activation energy 96.0 ± 0.6 kcal/mol
4. OCC1=CC2[SiH2]C2=CC1; energy change 53.2 ± 0.7 kcal/mol   activation energy 103.4 ± 0.6 kcal/mol


Start: NC1C=CC(Cl)=NC1=S
1. N/C=C/C=C(/Cl)N=C=S; energy change -1.1 ± 0.6 kcal/mol   activation energy 28.0 ± 0.6 kcal/mol  (ring opening)
2. N/C=C\C=C(\Cl)N=C=S; energy change -0.5 ± 0.6 kcal/mol   activation energy 34.5 ± 0.6 kcal/mol  (ring opening)
3. SC1=NC(Cl)=C[C@H]2N[C@@H]12; energy change 13.3 ± 0.6 kcal/mol   activation energy 51.4 ± 0.6 kcal/mol
4. S=C1N=C(Cl)C[C@H]2N[C@@H]12; energy change 10.3 ± 0.6 kcal/mol   activation energy 65.1 ± 0.7 kcal/mol


Start: CC1=C(C)OC(C)CO1
1. C=CC.CC(=O)C(C)=O; energy change 9.8 ± 0.4 kcal/mol   activation energy 54.3 ± 0.4 kcal/mol  (retro-[4+2] cycloaddition)
2. C=CCOC(C)C(C)=O; energy change 9.6 ± 0.4 kcal/mol   activation energy 57.0 ± 0.4 kcal/mol
3. C/C=C/OC(C)C(C)=O; energy change 4.8 ± 0.4 kcal/mol   activation energy 72.7 ± 0.4 kcal/mol
4. C=C=C(C)OCC(C)O; energy change 30.4 ± 0.4 kcal/mol   activation energy 83.3 ± 0.4 kcal/mol
5. C/C=C(\C)OCC(C)=O; energy change 3.4 ± 0.4 kcal/mol   activation energy 103.0 ± 0.4 kcal/mol


Start: NC(Cl)C1=C[O+]1[BH-]1C(Cl)=C1Cl
1. NC(Cl)C1=CC(Cl)=C(Cl)BO1; energy change -155.6 ± 0.8 kcal/mol   activation energy 11.0 ± 0.8 kcal/mol